Easiest reactions found, calculated (electronic energies, gas phase; reactants and products apart; from a machine-learned potential, ±0.9 kcal/mol)

# FB(F)F.Oc1ccco1
* O[C@@]1(F)OC=C[C@@H]1B(F)F, Ea = 29.4 kcal/mol   ΔE = +20.8 kcal/mol
* F.Oc1occc1B(F)F, Ea = 38.9 kcal/mol   ΔE = +20.1 kcal/mol
* O/C(F)=C/C=C\OB(F)F, Ea = 51.6 kcal/mol   ΔE = +10.4 kcal/mol
* O=C=C/C=C\[OH+][B-](F)(F)F, Ea = 61.5 kcal/mol   ΔE = +9.2 kcal/mol

# Cl.Fc1ccc(-c2ccco2)cc1
* Fc1ccc(C2(Cl)C=CCO2)cc1, Ea = 25.6 kcal/mol   ΔE = +3.7 kcal/mol
* Fc1ccc(C2=CC(Cl)CO2)cc1, Ea = 29.1 kcal/mol   ΔE = -1.3 kcal/mol
* Fc1ccc([C@@H]2C=C[C@@H](Cl)O2)cc1, Ea = 34.7 kcal/mol   ΔE = +3.4 kcal/mol
* Fc1ccc(C2=CCC(Cl)O2)cc1, Ea = 37.4 kcal/mol   ΔE = -2.5 kcal/mol
* Fc1ccc([C@@H]2OC=C[C@H]2Cl)cc1, Ea = 39.3 kcal/mol   ΔE = +3.5 kcal/mol
* FC1=CCC(Cl)(c2ccco2)C=C1, Ea = 48.0 kcal/mol   ΔE = +20.4 kcal/mol
* FC1=CC=C(c2ccco2)CC1Cl, Ea = 48.7 kcal/mol   ΔE = +13.5 kcal/mol